Computed reactant, transition state and product (gas phase, no zero-point energy; from a machine-learned potential, ±0.5 kcal/mol)

CC1(CP)NCN1 → C=N.CC(=N)CP (retro-[2+2] cycloaddition)

18
reactant, positions in Å
C 1.0 0.2 -1.2
C -0.0 -0.2 -0.2
C 0.5 -0.0 1.3
P 0.8 1.7 1.7
N -1.4 0.4 -0.4
C -1.8 -1.0 -1.0
N -0.5 -1.6 -0.5
H 0.7 0.0 -2.2
H 2.0 -0.3 -1.0
H 1.2 1.3 -1.1
H -0.4 -0.3 1.9
H 1.3 -0.7 1.4
H 1.1 1.5 3.0
H 2.2 1.7 1.3
H -1.4 1.1 -1.1
H -2.7 -1.4 -0.5
H -1.8 -1.0 -2.0
H -0.7 -2.1 0.4

18
transition state, 48 kcal/mol above the reactant
C 1.5 0.5 -1.0
C 0.2 0.2 -0.2
C 0.3 -0.0 1.2
P 0.2 1.6 2.1
N -1.0 0.3 -0.9
C -1.7 -0.9 -0.7
N -0.8 -1.9 -1.2
H 1.5 -0.1 -1.8
H 2.3 0.4 -0.3
H 1.4 1.5 -1.3
H -0.6 -0.6 1.6
H 1.2 -0.6 1.5
H 0.8 1.2 3.3
H 1.5 2.1 1.6
H -0.8 0.4 -1.9
H -2.0 -0.9 0.4
H -2.7 -0.9 -1.3
H -1.2 -2.8 -1.2

18
product, 3 kcal/mol relative to the reactant
C 1.6 1.1 -1.1
C 0.4 0.6 -0.3
C 0.4 0.7 1.2
P 0.4 2.5 1.7
N -0.6 0.2 -0.9
C -2.0 -2.7 -0.3
N -1.9 -3.9 -0.7
H 1.6 0.8 -2.1
H 2.5 0.6 -0.6
H 1.7 2.2 -1.0
H -0.5 0.3 1.5
H 1.3 0.2 1.6
H 0.5 2.3 3.1
H 1.7 2.8 1.5
H -0.5 0.2 -1.9
H -1.6 -2.4 0.7
H -2.5 -1.9 -0.8
H -2.4 -4.0 -1.6

Bond lengths, start to saddle to product (Å; atoms in order): C2–N7 1.49, 2.41, 5.10; N5–C6 1.48, 1.48, 3.25


FC1(F)SC1=S → FC(=S)C(F)=S

6
reactant, positions in Å
F -0.6 -0.4 -1.6
C -0.2 -0.5 -0.3
F 0.2 -1.7 -0.1
S -1.4 0.2 0.9
C 0.3 0.6 0.4
S 1.5 1.6 0.7

6
transition state, 43 kcal/mol above the reactant
F 0.0 -0.3 -1.6
C -0.4 -0.4 0.1
F -0.1 -1.7 0.3
S -1.8 0.3 0.6
C 0.7 0.5 0.1
S 1.7 1.6 0.2

6
product, -5 kcal/mol relative to the reactant
F 1.3 -0.5 -1.2
C -0.6 -0.4 0.2
F -0.6 -1.6 -0.1
S -1.7 0.3 1.1
C 0.6 0.3 -0.3
S 1.1 1.8 -0.0

Bond lengths, start to saddle to product (Å; atoms in order): F1–C2 1.33, 1.74, 2.33; S4–C5 1.75, 2.55, 2.77; F1–C5 2.42, 1.92, 1.33


C/C=C(\NC)C(C)(C)C → CC/C(=N/C)C(C)(C)C ([1,3] hydrogen shift)

26
reactant, positions in Å
C 2.5 -0.8 1.3
C 1.0 -0.8 1.0
C 0.3 0.0 0.3
N 1.0 1.2 -0.3
C 1.7 1.0 -1.6
C -1.2 -0.1 0.0
C -1.7 -1.4 0.5
C -1.5 0.1 -1.5
C -1.8 1.1 0.8
H 2.6 -0.6 2.4
H 3.0 0.0 0.8
H 3.0 -1.7 1.1
H 0.5 -1.7 1.5
H 1.6 1.6 0.4
H 2.4 0.1 -1.5
H 1.0 0.7 -2.3
H 2.2 1.9 -1.8
H -1.3 -2.2 -0.0
H -1.6 -1.5 1.5
H -2.8 -1.4 0.2
H -2.6 0.1 -1.6
H -1.0 -0.7 -2.1
H -1.1 1.1 -1.8
H -1.7 0.9 1.9
H -1.4 2.0 0.5
H -2.9 1.1 0.6

26
transition state, 62 kcal/mol above the reactant
C 2.1 -0.7 1.7
C 1.0 0.3 1.6
C 0.4 0.4 0.3
N 1.2 1.2 -0.4
C 1.4 1.3 -1.8
C -1.0 -0.2 -0.1
C -0.9 -1.7 0.1
C -1.4 0.1 -1.5
C -2.0 0.5 0.8
H 2.7 -0.6 2.6
H 2.7 -0.7 0.8
H 1.7 -1.8 1.8
H 0.3 0.3 2.5
H 1.7 1.3 0.7
H 1.5 0.3 -2.3
H 0.6 1.8 -2.3
H 2.3 1.8 -2.0
H -0.2 -2.1 -0.5
H -0.7 -1.9 1.2
H -1.9 -2.1 -0.1
H -2.4 -0.3 -1.7
H -0.7 -0.3 -2.3
H -1.5 1.2 -1.7
H -1.8 0.3 1.9
H -2.1 1.5 0.7
H -3.0 0.0 0.6

26
product, 0 kcal/mol relative to the reactant
C 2.2 -0.9 1.6
C 1.1 0.2 1.6
C 0.5 0.4 0.2
N 1.3 1.2 -0.5
C 1.0 1.6 -1.9
C -0.8 -0.2 -0.1
C -0.9 -1.6 0.4
C -1.3 -0.2 -1.6
C -1.9 0.7 0.6
H 2.6 -1.0 2.6
H 3.0 -0.5 0.9
H 1.8 -1.8 1.2
H 0.3 -0.1 2.3
H 1.5 1.1 1.9
H 0.9 0.8 -2.6
H 0.2 2.2 -2.0
H 1.9 2.2 -2.2
H -0.2 -2.3 -0.2
H -0.7 -1.7 1.4
H -1.9 -2.0 0.2
H -2.2 -0.7 -1.7
H -0.6 -0.8 -2.2
H -1.4 0.8 -2.0
H -1.7 0.7 1.7
H -1.9 1.7 0.3
H -2.9 0.2 0.5

Changing bonds at start, saddle and product (Å; atoms numbered as listed): N4–H14 1.01, 1.26, 2.47; C2–H14 2.57, 1.54, 1.09